Calculated reaction path (gas phase, no zero-point energy; from a machine-learned potential, ±0.5 kcal/mol)

FCC1=C[C@@H]2CC[C@H]1C2 → C=C.FCC1=CCC=C1 (retro-[4+2] cycloaddition)

Start (Å)
C -0.390 -1.178 1.321
C -0.359 -1.469 -0.203
C -0.552 -0.059 -0.827
C -1.531 0.561 0.181
C -0.587 0.364 1.377
C 0.686 0.962 0.823
C 0.707 0.713 -0.495
C 1.808 0.982 -1.449
F 2.346 -0.225 -1.905
H 0.520 -1.492 1.830
H -1.232 -1.679 1.799
H 0.572 -1.925 -0.530
H -1.181 -2.123 -0.493
H -0.843 -0.061 -1.875
H -1.744 1.609 -0.022
H -2.460 -0.004 0.276
H -0.917 0.743 2.340
H 1.483 1.395 1.409
H 2.612 1.546 -0.976
H 1.458 1.517 -2.331

Saddle point (Å), 47.9 kcal/mol above the start
C -0.348 -1.558 1.191
C -0.368 -1.721 -0.183
C -0.596 0.330 -0.895
C -1.542 0.625 0.233
C -0.576 0.658 1.384
C 0.658 1.033 0.866
C 0.651 0.841 -0.525
C 1.845 0.917 -1.406
F 2.520 -0.311 -1.414
H 0.582 -1.622 1.735
H -1.244 -1.728 1.773
H 0.547 -1.925 -0.717
H -1.280 -2.037 -0.671
H -0.915 0.206 -1.920
H -1.934 1.640 0.089
H -2.378 -0.060 0.339
H -0.880 0.801 2.411
H 1.531 1.293 1.448
H 2.553 1.664 -1.051
H 1.574 1.133 -2.439

Product (Å), 27.4 kcal/mol from the start
C -0.553 -2.391 1.147
C -0.467 -2.455 -0.180
C -0.575 0.988 -0.931
C -1.463 1.111 0.268
C -0.485 1.255 1.396
C 0.769 1.214 0.911
C 0.715 1.047 -0.546
C 1.905 0.946 -1.426
F 2.614 -0.221 -1.133
H 0.237 -1.955 1.739
H -1.416 -2.770 1.678
H 0.397 -2.075 -0.706
H -1.260 -2.890 -0.775
H -0.926 0.859 -1.944
H -2.139 1.967 0.196
H -2.083 0.218 0.388
H -0.769 1.369 2.429
H 1.683 1.282 1.482
H 2.595 1.776 -1.273
H 1.616 0.902 -2.474

Changing bonds at start, saddle and product (Å; atoms numbered as listed): C1–C5 1.56, 2.24, 3.65; C2–C3 1.55, 2.18, 3.53


O=CCC(O)CC(=O)O → C=CO.O=CCC(=O)O

Start (Å)
C 0.109 -0.649 -0.270
O 0.180 -1.560 -1.350
C -1.035 0.335 -0.461
C -2.377 -0.335 -0.520
O -2.532 -1.535 -0.532
C 1.461 0.053 -0.229
C 1.557 1.010 0.923
O 1.529 2.210 0.847
O 1.649 0.363 2.105
H -0.041 -1.190 0.670
H -0.638 -2.067 -1.327
H -1.065 1.084 0.336
H -0.900 0.892 -1.394
H -3.252 0.334 -0.558
H 1.612 0.608 -1.150
H 2.231 -0.710 -0.134
H 1.692 1.047 2.786

Saddle point (Å), 40.5 kcal/mol above the start
C 0.222 -0.886 -0.157
O 0.042 -1.727 -1.102
C -1.144 0.554 -0.529
C -2.211 -0.326 -0.466
O -2.306 -1.343 -1.249
C 1.485 -0.039 -0.220
C 1.533 1.030 0.831
O 1.496 2.216 0.636
O 1.604 0.495 2.069
H -0.070 -1.164 0.861
H -1.263 -1.656 -1.399
H -1.119 1.375 0.174
H -0.681 0.729 -1.488
H -2.934 -0.277 0.346
H 1.591 0.407 -1.203
H 2.311 -0.733 -0.053
H 1.622 1.237 2.688

Product (Å), 20.6 kcal/mol from the start
C 0.732 -1.136 -0.518
O 0.268 -1.323 -1.618
C -1.786 0.990 -0.488
C -2.399 -0.072 0.038
O -2.349 -1.348 -0.417
C 2.001 -0.353 -0.293
C 1.762 0.786 0.666
O 1.901 1.948 0.411
O 1.358 0.328 1.867
H 0.231 -1.522 0.382
H -1.708 -1.407 -1.139
H -1.912 1.955 -0.024
H -1.190 0.927 -1.386
H -3.017 0.003 0.921
H 2.373 0.035 -1.235
H 2.733 -1.024 0.161
H 1.179 1.104 2.414

Bond lengths, start to saddle to product (Å; atoms in order): C1–C3 1.52, 2.02, 3.30; O2–H11 0.96, 1.34, 2.03; O5–H11 2.12, 1.10, 0.97